Loss of ammonia, calculated reaction energy and barrier (electronic energies, gas phase; products apart; closed-shell steps only; machine-learned potential, ±0.6 kcal/mol)

(reaction energy, barrier; kcal/mol)
C[C@H]1CN[C@H](N)S1 | CC1CN=CS1.N | 6.1 | 52.5
CN1CCCC1(N)S | CN1CCCC1=S.N | -5.2 | 33.6
NCCC(=C=O)C(N)O | N.NCCC(=C=O)C=O | 3.9 | 42.1
C=NCP1CC(N)C[SiH2]1 | C=NCP1CC=C[SiH2]1.N | 13.9 | 64.1
CC[C@H](CN)[C@H](N)CC | C/C=C\C(CC)CN.N | 14.5 | 80.1
CO[C@H](N)[C@H](Cl)C(C)(C)Br | CO/C=C(\Cl)C(C)(C)Br.N | 19.4 | 67.4
CC(C)CC(N)(NN)ON | CC(C)C/C(=N\N)ON.N | 5.7 | 58.6
CC/C(F)=C(/C)NC(N)CC | CC/C=N/C(C)=C(/F)CC.N | 11.0 | 54.6
CC=C=CC(N)CO | CC#C/C=C\CO.N | 14.2 | 55.1
NC/N=N\CCF | C=N/N=C/CF.N | 2.2 | 40.1